Substituent effects on [R]C(C)=C=O with hydroxyborane (addition), calculated (electronic energies, gas phase; relative to separate molecules; lowest routes found; ±0.6 kcal/mol)

R = difluoromethyl: BO.CC(=C=O)C(F)F → C/C(=C\OBO)C(F)F

barrier, kcal/mol
BO.CC(=O)OC(C)=C=O → CC(=O)O/C(C)=C/OBO: 13.0
BO.CC#CC(C)=C=O → CC#C/C(C)=C/OBO: 14.7
BO.CC(=C=O)C(F)F → C/C(=C\OBO)C(F)F: 15.8
BO.CC=C=O → C/C=C/OBO: 15.9
BO.CC(=C=O)B(O)O → C/C(=C\OBO)B(O)O: 21.4